Easiest reactions found, calculated (gas phase, no zero-point energy; reactants and products apart)

Reactions of CP(C)CON.OCC(=S)C=S

| product | barrier (kJ/mol) | reaction energy (kJ/mol) | kind |
|---|---|---|---|
| CP(C)CONSC(C=S)CO | 129 ± 4 | -48 ± 4 | addition |

Reactions of CC1(C=N)CCCN(O)C1=O

| product | barrier (kJ/mol) | reaction energy (kJ/mol) | kind |
|---|---|---|---|
| C#N.CC1=C(O)N(O)CCC1 | 208 ± 3 | 134 ± 3 | loss of hydrogen cyanide |
| C[C@]12C=N[C@@]1(O)N(O)CCC2 | 283 ± 3 | 136 ± 3 |  |
| C[C@]12C[C@H](CN(O)C1=O)[C@H]2N | 333 ± 9 | 39 ± 3 |  |
| C=CCC(C)(C=N)/C(O)=N/O | 342 ± 3 | 105 ± 3 |  |
| CC(C=N)(C=O)CC/C=N/O | 347 ± 3 | 111 ± 3 |  |

Reactions of COPC(C)F

| product | barrier (kJ/mol) | reaction energy (kJ/mol) | kind |
|---|---|---|---|
| C/C=P\OC.F | 227 ± 2 | 20 ± 2 | loss of hydrogen fluoride |
| C/C=P/OC.F | 229 ± 2 | 25 ± 2 | loss of hydrogen fluoride |
| C=CPOC.F | 238 ± 2 | 55 ± 2 | loss of hydrogen fluoride |
| C=[O+][PH-].CCF | 339 ± 9 | 242 ± 9 |  |
| C.CO/P=C/F | 393 ± 9 | 98 ± 2 | loss of methane |